Easiest reactions found, calculated (gas phase, electronic energies; products apart; closed-shell steps only; machine-learned potential)

Reactions of C/C=C(\COC=O)SC
→ C=C(SC)C(C)OC=O: barrier 43.0 ± 0.6 kcal/mol, reaction energy -0.3 ± 0.6 kcal/mol  ([3,3] sigmatropic shift)
→ C=C(CC)SC.O=C=O: barrier 52.0 ± 0.6 kcal/mol, reaction energy -21.8 ± 0.6 kcal/mol  (loss of carbon dioxide)
→ C=CC(=C)SC.O=CO: barrier 59.6 ± 0.6 kcal/mol, reaction energy +10.9 ± 0.6 kcal/mol  (loss of formic acid)
→ C=CC1(SC)COCO1: barrier 63.5 ± 0.6 kcal/mol, reaction energy +18.6 ± 0.6 kcal/mol
→ C/C=C(\CO)SC.[C-]#[O+]: barrier 71.6 ± 0.6 kcal/mol, reaction energy +12.0 ± 0.6 kcal/mol  (loss of carbon monoxide)

Reactions of C=C1PN(C#N)C1=C=S
→ C=C1C#CSN=C=NP1: barrier 30.3 ± 0.7 kcal/mol, reaction energy +7.3 ± 0.6 kcal/mol  ([3,3] sigmatropic shift)
→ C=C(C#C[S-])[PH]#[N+]C#N: barrier 41.6 ± 2.1 kcal/mol, reaction energy +24.6 ± 2.1 kcal/mol  (ring opening)
→ C=C1P=[N+](C#N)/C1=C/[S-]: barrier 57.5 ± 2.1 kcal/mol, reaction energy -3.4 ± 2.1 kcal/mol  ([1,4] hydrogen shift)

Reactions of CC1C(=O)O/C1=C(\O)F
→ CC1C(=O)[OH+]/C1=C(\[O-])F: barrier 39.0 ± 0.6 kcal/mol, reaction energy +38.5 ± 0.6 kcal/mol  ([1,4] hydrogen shift)
→ C[C@H]1C(=O)[C@](O)(F)C1=O: barrier 44.8 ± 0.6 kcal/mol, reaction energy +2.8 ± 0.6 kcal/mol  ([1,3] shift of a group)
→ CC1C(=O)OC1=C=O.F: barrier 54.8 ± 0.6 kcal/mol, reaction energy +17.8 ± 0.6 kcal/mol  (loss of hydrogen fluoride)
→ CC=C=C(O)F.O=C=O: barrier 56.4 ± 0.7 kcal/mol, reaction energy -2.0 ± 0.6 kcal/mol  (retro-[2+2] cycloaddition)

Reactions of C=C(O)CC(C)C#N
→ C=C(O)CN=C=CC: barrier 57.5 ± 0.6 kcal/mol, reaction energy +34.0 ± 0.6 kcal/mol  ([3,3] sigmatropic shift)
→ CC(=O)CC(C)C#N: barrier 58.7 ± 0.6 kcal/mol, reaction energy -11.1 ± 0.6 kcal/mol  ([1,3] hydrogen shift)
→ C=C(C)O.C=CC#N: barrier 59.9 ± 0.6 kcal/mol, reaction energy +25.1 ± 0.6 kcal/mol
→ C=C1CC(C)C(=N)O1: barrier 63.1 ± 0.6 kcal/mol, reaction energy -2.3 ± 0.6 kcal/mol
→ CC1CC(=O)CC1=N: barrier 64.8 ± 0.6 kcal/mol, reaction energy -8.6 ± 0.6 kcal/mol
→ C#CCC(C)C#N.O: barrier 85.5 ± 0.6 kcal/mol, reaction energy +31.1 ± 0.6 kcal/mol  (loss of water)
→ C=C=CC(C)C#N.O: barrier 87.0 ± 0.6 kcal/mol, reaction energy +31.5 ± 0.6 kcal/mol  (loss of water)
→ C=C=O.CC(C)C#N: barrier 92.7 ± 0.6 kcal/mol, reaction energy +16.5 ± 0.6 kcal/mol  (loss of ketene)
→ CC1CC(O)=CC1=N: barrier 97.9 ± 0.6 kcal/mol, reaction energy -4.5 ± 0.6 kcal/mol